COC(=O)CN(C)C with 6 partners: lowest calculated barriers found (gas phase, no zero-point energy; reactants and products apart; from a machine-learned potential, ±0.03 eV)

| partner | products | barrier (eV) | reaction energy (eV) |
|---|---|---|---|
| methylborane | CBOC(CN(C)C)OC | 0.10 | -1.74 |
| formonitrile oxide | COC1(CN(C)C)OC=NO1 | 0.95 | -1.05 |
| hydrogen fluoride | CN(C)CC(=O)F.CO | 1.51 | 0.42 |
| ammonia | CN(C)CC(N)=O.CO | 1.69 | 0.00 |
| silane | COC(CN(C)C)O[SiH3] | 1.72 | -1.20 |
| methanethiol | CO.CSC(=O)CN(C)C | 1.75 | 0.16 |